Easiest reactions found, calculated (electronic energies, gas phase; reactants and products apart)

reactant: CCC#CP(S)C(C)C
product: C=CC.CCC=C=PS
barrier: 218 ± 3 kJ/mol
reaction energy: +114 ± 3 kJ/mol

reactant: CCC#CP(S)C(C)C
product: C#CCC.CC(C)P=S
barrier: 237 ± 3 kJ/mol
reaction energy: +103 ± 3 kJ/mol

reactant: CCC#CP(S)C(C)C
product: CC=C=C=PC(C)C.S
barrier: 254 ± 3 kJ/mol
reaction energy: +167 ± 3 kJ/mol

reactant: CCC#CP(S)C(C)C
product: CCC.CCC#CP=S
barrier: 259 ± 3 kJ/mol
reaction energy: +75 ± 3 kJ/mol

reactant: CCC#CP(S)C(C)C
product: CCC1CC(C)P2[SH+][C-]12
barrier: 320 ± 3 kJ/mol
reaction energy: +134 ± 3 kJ/mol

---

reactant: C1=CC2N=C2C1.CC(=O)C1CO1
product: C=C(O[C@]12CC=C[C@H]1N2)[C@@H]1CO1
barrier: 75 ± 4 kJ/mol
reaction energy: -126 ± 4 kJ/mol

---

reactant: O=C(Br)C1=COO1.S=C1OC=CN1Cl
product: O=C(Br)/C([O-])=C/OC1C=[N+](Cl)C(=S)O1
barrier: 62 ± 9 kJ/mol
reaction energy: -183 ± 10 kJ/mol

reactant: O=C(Br)C1=COO1.S=C1OC=CN1Cl
product: S=C1O[C@H]2OC(Br)=C3OO[C@@H]3[C@H]2N1Cl
barrier: 127 ± 4 kJ/mol
reaction energy: -25 ± 4 kJ/mol